Calculated reactions, lowest barriers found (gas phase, no zero-point energy; products apart; ±2 kJ/mol)

product, barrier, reaction energy (kJ/mol)

Start: CC1(S)C=COC1
CC1=CC(S)OC1	176	-1  ([1,3] shift of a group)
C[C@@]12CO[C@@H](C1)S2	187	+33
Cc1ccoc1.S	193	+10  (loss of hydrogen sulfide)
C[C@@]1(S)C[C@@H]1C=O	242	+25  ([1,3] shift of a group)
C[C@@]12COC[C@@H]1S2	263	-7
CC1(S)[CH-][O+]=CC1	277	+188  (hydrogen shift)
CO/C=C\C(C)=S	326	+50
Start: C[C@@H]1CN=C(F)O[C@@H]1N[SiH3]
CC(/C=N/[SiH3])CNC(=O)F	107	-40
CC(C=O)C/N=C(/F)N[SiH3]	265	+33
CC(C/N=C/F)C(=O)N[SiH3]	350	-32
Start: O=C1CC=N[SiH](F)[SiH2]1
F[SiH]1N=CC[SiH2]1.[C-]#[O+]	181	-11  (loss of carbon monoxide)
OC1=CC=N[SiH](F)[SiH2]1	237	-1  ([1,3] hydrogen shift)
O=C1C=CN[SiH](F)[SiH2]1	271	-48  ([1,3] hydrogen shift)